[1,3] shift of a group, calculated barrier (electronic energies, gas phase; closed-shell steps only; from a machine-learned potential)

barrier in kJ/mol
N=C1CO[SiH2]C1O>>O/C=C1/CO[SiH2]N1  216 ± 2
[O-]C(O)c1ccc(C(F)(F)F)cc1>>[O-]/C=C1/C=CC(C(F)(F)F)=CC1O  120 ± 4
CC#CC1(Cl)CC1>>CC(Cl)=C=C1CC1  258 ± 2
CO[C@@]12C[C@@H]1C=N2>>COC12C=CN1C2  126 ± 2
C[C@@H]1C=N[C@@](C)(OC(=S)Br)S1>>C/C(=N\[C@H]1S[C@@H]1C)OC(=S)Br  239 ± 3
CCC#CC(C)(O)OC>>CCC(=C=C(C)O)OC  250 ± 2
CC#CN(O)CC>>CCN=C=C(C)O  199 ± 9
CC(O)(C#CCO)CN>>CC(=C=C(O)CO)CN  277 ± 3
Cc1csnc1F>>CC1(C=S)N=C1F  328 ± 9
CCC1C=C(N)SCC1>>CC[C@@H]1CC[C@@H]1C(N)=S  310 ± 9
C=C=C(CBr)C(C)C>>C=C(Br)C(=C)C(C)C  190 ± 9
CSC1CCCN1>>C[NH+]1CCCC1[S-]  305 ± 2
CC(=O)C#CCCl>>CC(=C=C=O)CCl  360 ± 2
CC(=O)C#CCCl>>C=C=C(Cl)C(C)=O  245 ± 2
COCC#CCCCl>>C=C=C(CCCl)OC  317 ± 2
CC1[NH+]=C=C([O-])O1>>C/C=[NH+]\C1=C([O-])O1  300 ± 9
CCC1(Cl)NC/C1=C\S>>CCC1=C(C(S)Cl)CN1  97 ± 3
C=C(CC)NOCCl>>CCC(=N)COCCl  173 ± 9